Lowest calculated barriers found (electronic energies, gas phase; products apart; closed-shell steps only)

product, barrier, reaction energy (kJ/mol)

Reactions of C=CCOC(F)(F)F
C=CCF.O=C(F)F	240 ± 2	50 ± 2
C/C=C/OC(F)(F)F	325 ± 2	-9 ± 2  ([1,3] hydrogen shift)
C=C=C.OC(F)(F)F	327 ± 2	102 ± 2
Reactions of NC/C=C/ON=O
NCC(C=O)N=O	68 ± 2	-53 ± 2  ([1,3] shift of a group)
N=O.NCC=C=O	172 ± 2	50 ± 2
Reactions of NC/C=C/CCC(=O)O
C=CC(CN)OC(=C)O	245 ± 3	143 ± 3  ([3,3] sigmatropic shift)
NCCC1CCC(=O)O1	246 ± 3	-40 ± 3
NC[C@@H]1C(=O)CC[C@@H]1O	296 ± 3	5 ± 3
C=CCCC(=O)O.C=N	330 ± 9	97 ± 3
CC/C=C/CN.O=C=O	330 ± 3	-19 ± 3  (loss of carbon dioxide)
O=C(O)CCCC1CN1	332 ± 3	40 ± 3
NC/C=C/CC=C=O.O	342 ± 3	163 ± 3  (loss of water)
NC[C@@H]1C=CC[C@@H](O)O1	384 ± 3	59 ± 3